Isomers, calculated energies in kcal/mol (gas phase, no zero-point energy; best shapes found; machine-learned potential)

isomer,energy
C[C@@]1(O)C[C@@H](N)C[C@H]1O,0.0
C[C@@H](O)C[C@@H](N)CC=O,5.7 ± 0.6
C[C@@H](O)C[C@@H](N)/C=C/O,13.1 ± 0.6

isomer,energy
BOC(=O)CCC=N,0.0
BC(=N)CCC(=O)O,26.3 ± 0.6
BC1CCC(=O)ON1,58.5 ± 0.6
BO[C@@]12CC[C@@H]1NO2,70.6 ± 0.6

isomer,energy
N[C@@H]1CCC[Si@@H]1F,0.0
N[C@@H]1CC[C@H](F)[SiH2]1,57.4 ± 0.5
[NH3+][C@@H]1CC[C@H](F)[SiH-]1,102.9 ± 0.5

isomer,energy
CC(=C=S)CN=C(N)N,0.0
CC(=C=S)CNC(=N)N,1.2 ± 0.6
C=NC(N)(N)SC#CC,29.7 ± 0.6
CC(=C=S)C/N=C(\[NH-])[NH3+],36.0 ± 0.6

isomer,energy
CC1=C(S)CC(C)C(Cl)=N1,0.0
C=C(S)/C(C)=N\C(Cl)=C/C,26.4 ± 0.7
C=C1SC1(C)/N=C(/Cl)CC,29.2 ± 0.7

isomer,energy
CC1O[S+]1/N=C\[O-],0.0
C[C@@H]1O[C@H]2ON2S1,11.7 ± 0.5
CC1ON(C=O)S1,21.1 ± 0.5
CC([O-])/[S+]=N/C=O,34.6 ± 2.1

isomer,energy
CC(=O)[C@@](C)(F)[C@H](F)ON,0.0
CC(=O)C(C)(ON)C(F)F,1.8 ± 0.7
C=C(O)C(C)(ON)C(F)F,11.8 ± 0.7

isomer,energy
C=NSC(=N)/C(C)=C/C=O,0.0
C=NSC(=N)/C(C)=C\C=O,2.0 ± 0.7
C=NSC(=N)C1(C)C=CO1,24.3 ± 0.7

isomer,energy
C[C@@H]1C(C)(C)[C@]1(N)C=S,0.0
CC(C)C(C)C(N)=C=S,0.8 ± 0.7
C[C-]1C(C)(C)C1([NH3+])C=S,57.5 ± 0.6

isomer,energy
C=NC(=C)C(=S)C=O,0.0
O=C/C(S)=C1\CC=N1,1.7 ± 0.6
O=CC(=S)C1=NCC1,3.3 ± 0.6
O=C=C([S-])C1=[NH+]CC1,3.5 ± 0.6
O=C1S/C1=C1\CCN1,7.2 ± 0.6